Easiest reactions found, calculated (gas phase, electronic energies; products apart; closed-shell steps only)

CSC1=NCCON[SiH]1C
→ CSC1=NCCO[Si]1(C)N: ΔE = -85.3 ± 0.7 kcal/mol, Ea = 42.5 ± 0.7 kcal/mol
→ CN[SiH]1OCCN=C1SC: ΔE = -63.8 ± 0.7 kcal/mol, Ea = 47.0 ± 0.7 kcal/mol
→ C=N[C@]1(SC)N[Si@@H]1C.C=O: ΔE = 19.6 ± 0.7 kcal/mol, Ea = 59.6 ± 2.1 kcal/mol
→ C=C/N=C(/SC)[SiH](C)NO: ΔE = 8.1 ± 0.7 kcal/mol, Ea = 70.2 ± 0.7 kcal/mol


C=C(C)/C(C)=C(\C#CC)ON
→ CC1=C=C(ON)C(C)=C(C)C1: ΔE = 0.1 ± 0.8 kcal/mol, Ea = 32.7 ± 0.8 kcal/mol
→ C=C(C)C(C)=C=C=CC.N=O: ΔE = 29.3 ± 0.8 kcal/mol, Ea = 54.7 ± 0.8 kcal/mol
→ C=C(C)C(C)C1=C=C(C)NO1: ΔE = -2.2 ± 0.8 kcal/mol, Ea = 85.4 ± 0.8 kcal/mol


CNC(C)(F)SCO
→ C=O.CNC(C)=S.F: ΔE = 16.7 ± 0.6 kcal/mol, Ea = 17.1 ± 0.6 kcal/mol


CCN(CN)CC(C)(N)NC
→ CCN(CN)C/C(C)=N/C.N: ΔE = 8.9 ± 0.8 kcal/mol, Ea = 56.9 ± 0.8 kcal/mol
→ C=C.CNC(C)(N)CNCN: ΔE = 19.7 ± 0.8 kcal/mol, Ea = 72.4 ± 0.8 kcal/mol